Isomers by computed energy, kJ/mol (gas phase, electronic energies; best shapes found; from a machine-learned potential, ±3 kJ/mol)

CSC1(F)CCC(O)=N1  0
CCC(F)(N=C=O)SC  10
CC/C(F)=N/C(=O)SC  10
CCC(=O)/N=C(\F)SC  33

---

CN1C2CCC=CN21  0
C=C/C=N/N(C)C=C  9
C=CN1CN1/C=C\C  92

---

C=C(C)C(P)NC=O  0
C=C(C)/C(P)=N/CO  77
C=C(C)/C=N\COP  84
C=C(C)/C(P)=N\CO  94
C=C(C)C(P)N1CO1  274

---

C/C(N)=C(\C)C(O)(Cl)C=N  0
C/C(=C(\Cl)C=O)C(C)(N)N  21
C=C(N)/C(C)=C(\Cl)C(N)O  33
C/C(N)=C(\C)[C@]1(Cl)O[C@@H]1N  43